Calculated reactions, lowest barriers found (gas phase, electronic energies; relative to separate molecules; products apart, ions in contact; closed-shell steps only; machine-learned potential)

Reactant: C[C@]1(C=N)C(F)=C[C@H]1N
Product: C/C(C=N)=C(F)/C=C/N
Barrier: 64 ± 3 kJ/mol
Reaction energy: -79 ± 3 kJ/mol

Reactant: C[C@]1(C=N)C(F)=C[C@H]1N
Product: C/C(C=N)=C(F)\C=C/N
Barrier: 138 ± 3 kJ/mol
Reaction energy: -77 ± 3 kJ/mol

Reactant: C[C@]1(C=N)C(F)=C[C@H]1N
Product: CC(=C\N)/C(F)=C\C=N
Barrier: 158 ± 3 kJ/mol
Reaction energy: -66 ± 3 kJ/mol

Reactant: C[C@]1(C=N)C(F)=C[C@H]1N
Product: C[C@]12C(F)=C[C@H]1N[C@@H]2N
Barrier: 257 ± 3 kJ/mol
Reaction energy: 41 ± 3 kJ/mol

Reactant: CC=C=C1CC[SiH2]N1C
Product: C=N[SiH2]CCC#CCC
Barrier: 226 ± 3 kJ/mol
Reaction energy: 67 ± 3 kJ/mol

Reactant: CC=C=C1CC[SiH2]N1C
Product: C/C=[C-]\C1=CC[SiH2][NH+]1C
Barrier: 342 ± 3 kJ/mol
Reaction energy: 235 ± 3 kJ/mol

Reactant: CC=C=C1CC[SiH2]N1C
Product: C=CC#CN(C)[SiH2]CC
Barrier: 362 ± 9 kJ/mol
Reaction energy: 83 ± 3 kJ/mol

Reactant: CC=C=C1CC[SiH2]N1C
Product: C.C#CC1=CC[SiH2]N1C
Barrier: 374 ± 3 kJ/mol
Reaction energy: 90 ± 3 kJ/mol

Reactant: CC1BOCO1.[C-]#[N+]C(N)C=N
Product: [C-]#[N+][C@H](N)CNB1OCO[C@H]1C
Barrier: 86 ± 4 kJ/mol
Reaction energy: -235 ± 4 kJ/mol

Reactant: C=NCSN(N)CC
Product: C=NCS.CCN=N
Barrier: 199 ± 9 kJ/mol
Reaction energy: 37 ± 2 kJ/mol

Reactant: C=NCSN(N)CC
Product: C=NC[S-].CCN=[NH2+]
Barrier: 208 ± 9 kJ/mol
Reaction energy: 114 ± 2 kJ/mol

Reactant: C=NCSN(N)CC
Product: C=NCSN=N.CC
Barrier: 298 ± 9 kJ/mol
Reaction energy: 53 ± 2 kJ/mol

Reactant: C=NCSN(N)CC
Product: CC1CNCSN1N
Barrier: 365 ± 3 kJ/mol
Reaction energy: -72 ± 2 kJ/mol

Reactant: C1=COPC1.CB1C/C1=C\Br
Product: CB1C=C1[C@H](Br)[C@H]1CCPO1
Barrier: 109 ± 3 kJ/mol
Reaction energy: -186 ± 3 kJ/mol

Reactant: CC12CN1CN(N)[SiH2]2
Product: C=C1CNCN(N)[SiH2]1
Barrier: 278 ± 2 kJ/mol
Reaction energy: -51 ± 2 kJ/mol